Calculated reactions, lowest barriers found (gas phase, electronic energies; products apart; closed-shell steps only; from a machine-learned potential)

CSCC(C)(O)CBr
1. CSCC(C)(Br)CO; barrier 225 ± 3 kJ/mol, ΔE = 11 ± 2 kJ/mol
2. Br.CSCCC(C)=O; barrier 231 ± 3 kJ/mol, ΔE = 36 ± 2 kJ/mol  (loss of hydrogen bromide)
3. C=C(CBr)CSC.O; barrier 295 ± 2 kJ/mol, ΔE = 70 ± 2 kJ/mol  (loss of water)
4. CS/C=C(\C)CBr.O; barrier 299 ± 2 kJ/mol, ΔE = 56 ± 2 kJ/mol  (loss of water)
5. CBr.CSCC(C)=O; barrier 371 ± 2 kJ/mol, ΔE = 50 ± 2 kJ/mol  (loss of bromomethane)
6. C.CSCC(=O)CBr; barrier 378 ± 2 kJ/mol, ΔE = 47 ± 2 kJ/mol  (loss of methane)
7. CC(=O)CBr.CSC; barrier 390 ± 2 kJ/mol, ΔE = 61 ± 2 kJ/mol
8. CBr.CS/C=C(\C)O; barrier 433 ± 2 kJ/mol, ΔE = 93 ± 2 kJ/mol  (loss of bromomethane)

---

CC1=C2C(=O)C2(F)CS1
1. C=C1SCC2(F)C(O)=C12; barrier 129 ± 3 kJ/mol, ΔE = 21 ± 3 kJ/mol  ([1,5] hydrogen shift)
2. CC1=C=C(C(=O)F)CS1; barrier 173 ± 3 kJ/mol, ΔE = -43 ± 9 kJ/mol

---

C=C=C[C@@](C)(C=C)[C@H]1CN1
1. C1=NC1.C=C=C/C(C)=C\C; barrier 211 ± 3 kJ/mol, ΔE = 111 ± 3 kJ/mol
2. C=C=CC(C)(C=C)C(C)=N; barrier 263 ± 9 kJ/mol, ΔE = -82 ± 3 kJ/mol
3. C=C=CC(C)(C=C)CC=N; barrier 267 ± 9 kJ/mol, ΔE = -65 ± 3 kJ/mol
4. C#C[C@@H]1[C@@H](C)[C@@]1(C)[C@H]1CN1; barrier 267 ± 3 kJ/mol, ΔE = 15 ± 3 kJ/mol
5. C=C=C[C@@]1(C)[C@@H](C)N2C[C@@H]21; barrier 350 ± 3 kJ/mol, ΔE = 17 ± 3 kJ/mol

---

CO[C@@H](C)C[C@@H](C)SSC
1. C=S.CO[C@@H](C)C[C@@H](C)S; barrier 314 ± 3 kJ/mol, ΔE = 140 ± 3 kJ/mol

---

C[C@@]1(C#N)C(=N)[C@@H]1Cl
1. C[C@H](C#N)[C@@H](Cl)C#N; barrier 288 ± 2 kJ/mol, ΔE = -151 ± 2 kJ/mol

---

CC[C@@]1(C)N=CC[C@@]1(C)C#N
1. CC.CC1=NC=CC1(C)C#N; barrier 306 ± 3 kJ/mol, ΔE = 87 ± 3 kJ/mol  (loss of ethane)
2. C.CCC1=NC=CC1(C)C#N; barrier 323 ± 3 kJ/mol, ΔE = 81 ± 3 kJ/mol  (loss of methane)